Calculated reactions, lowest barriers found (gas phase, electronic energies; reactants and products apart; from a machine-learned potential)

From C=C(N)C#COCOC
* C=C(N)C(=C=O)COC, ΔE -37.2 ± 0.6 kcal/mol, activation energy 40.6 ± 0.7 kcal/mol  ([1,3] shift of a group)
* COCOC#CC(C)=N, ΔE -6.0 ± 0.6 kcal/mol, activation energy 66.3 ± 0.6 kcal/mol  ([1,3] hydrogen shift)
* C=C(N)C(C)=C=O.C=O, ΔE -28.1 ± 0.6 kcal/mol, activation energy 66.5 ± 0.7 kcal/mol  (loss of formaldehyde)
From CC/C(F)=C(/[SiH3])CCl
* C=C([SiH3])/C(F)=C/C.Cl, ΔE 15.2 ± 0.6 kcal/mol, activation energy 42.3 ± 0.6 kcal/mol  (loss of hydrogen chloride)
* CCC#CCCl.F[SiH3], ΔE -3.0 ± 0.6 kcal/mol, activation energy 42.9 ± 0.6 kcal/mol
* C=C([SiH3])/C(F)=C\C.Cl, ΔE 19.3 ± 0.6 kcal/mol, activation energy 45.7 ± 0.6 kcal/mol  (loss of hydrogen chloride)
* CC[C@]1(F)[SiH2][C@@H]1CCl, ΔE 16.3 ± 0.6 kcal/mol, activation energy 71.7 ± 2.1 kcal/mol
* C.C=C(F)/C([SiH3])=C/Cl, ΔE 20.3 ± 0.6 kcal/mol, activation energy 82.5 ± 2.1 kcal/mol  (loss of methane)
From N#CCCC1(CN)CNCS1
* C=NCC(S)(CN)CCC#N, ΔE 17.6 ± 0.8 kcal/mol, activation energy 49.5 ± 0.8 kcal/mol
* N#CCC/C(=C\N)CNCS, ΔE 15.4 ± 0.8 kcal/mol, activation energy 71.4 ± 0.8 kcal/mol
* NCC12CC[C]NN(CS1)C2, ΔE 64.2 ± 0.8 kcal/mol, activation energy 91.6 ± 0.8 kcal/mol
* N=C1CC[C@]2(CN)SCN[C@H]12, ΔE -0.2 ± 0.8 kcal/mol, activation energy 100.3 ± 0.8 kcal/mol
* C=N.N#CCCC1CNCS1, ΔE 24.9 ± 0.8 kcal/mol, activation energy 109.8 ± 0.8 kcal/mol
From N/C=C(\O)NSCO
* N=C(O)CN.OC=S, ΔE -10.5 ± 0.6 kcal/mol, activation energy 31.3 ± 0.6 kcal/mol
* NC=C=NSCO.O, ΔE 28.1 ± 0.6 kcal/mol, activation energy 66.7 ± 0.6 kcal/mol  (loss of water)
From CC(N)N(C)CO
* C=O.CNC(C)N, ΔE 20.4 ± 0.5 kcal/mol, activation energy 40.9 ± 0.5 kcal/mol  (loss of formaldehyde)
* CC=N.CNCO, ΔE 19.1 ± 0.5 kcal/mol, activation energy 57.7 ± 0.5 kcal/mol
* C=CN(C)CO.N, ΔE 15.3 ± 0.5 kcal/mol, activation energy 71.7 ± 0.5 kcal/mol  (loss of ammonia)
* C=CN.CNCO, ΔE 22.1 ± 0.5 kcal/mol, activation energy 74.7 ± 0.5 kcal/mol
* C.CN(C=N)CO, ΔE 5.5 ± 0.5 kcal/mol, activation energy 90.0 ± 2.1 kcal/mol  (loss of methane)
* C/C=N/CO.CN, ΔE 19.0 ± 0.5 kcal/mol, activation energy 91.4 ± 0.5 kcal/mol  (loss of methylamine)
From FOC1CC=N1.[O-]C(F)=C=[NH+]P
* O=C(F)/C(=N\P)[C@H]1C[C@@H](OF)N1, ΔE -62.1 ± 0.8 kcal/mol, activation energy 9.0 ± 0.8 kcal/mol  (addition)
From CC1(/N=C(\O)C=O)CC1
* CC/C(C)=N/C(=O)C=O, ΔE -17.7 ± 0.6 kcal/mol, activation energy 28.9 ± 0.6 kcal/mol
From C[C@H]1[C@H](S)[C@@H]2[C@@H](C)[C@@]21Cl
* C/C=C(\Cl)C(C)CC=S, ΔE -12.6 ± 0.6 kcal/mol, activation energy 53.3 ± 2.1 kcal/mol